Calculated barriers for different R in [R]C=C=O with methoxymethyl cation (addition) (gas phase, no zero-point energy; relative to the pair in contact; lowest routes found; machine-learned potential)

R = methylthio: C=[O+]C.CSC=C=O → C=[O+]CO/C=C\SC

| R | barrier (kcal/mol) | reaction energy (kcal/mol) |
|---|---|---|
| tert-butyl | 22.1 ± 0.4 | 6.5 ± 0.4 |
| hydroxy | 23.3 ± 0.4 | -15.7 ± 0.3 |
| methylthio | 25.4 ± 0.6 | -2.0 ± 0.6 |
| H | 27.0 ± 0.2 | -0.6 ± 0.2 |
| cyanomethyl | 30.4 ± 0.6 | 0.7 ± 0.6 |